Isomers by computed energy, eV (gas phase, no zero-point energy; best shapes found; ±0.02 eV)

N#CCCOCCl < N=C1COCC1Cl < COCC(Cl)C#N < COCC1(Cl)C=N1
0.00, 0.23, 0.39, 1.96